Computed reactions and their energies (gas phase, no zero-point energy; products apart; ±0.5 kcal/mol)

reaction, reaction energy (kcal/mol)
NC(=O)N1CCN=N1 >> C/C=N\C(N)=O.N#N  -41
NC(=O)N1CCN=N1 >> N=C(O)N1CCN=N1  18
NC(=O)N1CCN=N1 >> C1CNN=N1.N=C=O  24
NC(=O)N1CCN=N1 >> C1=NN=NC1.NC=O  31
SN1CCN=N1 >> [S-]N1CCN=[NH+]1  22
SN1CCN=N1 >> [S-][NH+]1CCN=N1  16
SN1CCN=N1 >> C1=NN=NC1.S  5
SN1CCN=N1 >> [N-]=[N+]=CCNS  6